Calculated reactions (electronic energies, gas phase; ±3 kJ/mol)

# CNN=C=C(C#CCl)C(C)=O
→ C=N.CC(=O)C(C#N)C#CCl: activation energy 133 kJ/mol